Retro-[4+2] cycloaddition, calculated reaction energy and barrier (gas phase, no zero-point energy; products apart; closed-shell steps only)

reaction energy, barrier in kcal/mol
CC1=C=NCCC1=O>>C=C.CC(=C=O)C#N  -2.2 ± 0.6  24.8 ± 0.6
FC1=C=CCNO1>>C#CC(=O)F.C=N  -40.8 ± 0.5  8.2 ± 0.5
COC(C)C1=CCOCO1>>C=CC(=O)C(C)OC.C=O  +17.7 ± 0.4  36.0 ± 0.4
CC1(C)C=NNCN1>>C=N.CC(C)=CN=N  +36.1 ± 0.6  53.1 ± 0.6
CC(=O)C1=NOCCC1=S>>C=C.CC(=O)C(=C=S)N=O  +47.3 ± 0.7  65.3 ± 0.7
OC1=COC(O)OC1>>C=C(O)C=O.O=CO  -8.5 ± 0.3  35.5 ± 0.3
C1CCC2=C(C1)C2>>C=C.C=C1CC1=C  +30.2 ± 0.3  54.5 ± 0.4
C[C@]12C[C@H]1OC(F)=C=N2>>CC1=CC1.N#CC(=O)F  -22.9 ± 0.7  19.9 ± 0.6
CCC1=CSC(C)=C(C)S1>>C#CCC.CC(=S)C(C)=S  +54.5 ± 0.7  66.9 ± 0.7
C=CNC1=C(C)NNOC1>>C=CNC(=C)C(C)=N.N=O  +17.0 ± 2.1  31.7 ± 0.7
CC1=NCC(/C=C/Cl)ON1>>C=NC(C)=N.O=C/C=C/Cl  -8.8 ± 0.7  37.7 ± 0.7
COC1=CCOC(O)N1>>C=CC(=N)OC.O=CO  -1.6 ± 0.6  32.2 ± 0.6